Isomers, calculated energies in kcal/mol (gas phase, electronic energies; best shapes found; ±0.7 kcal/mol)

CC[C@H]1COC[C@@H]1F < C/C=C/C(F)COC < CC[C@H]1[C@@H](F)[C@@H]1OC
0.0, 18.6, 29.0

---

C[C@H]1C[C@H](O)NN=C1Cl < CC(CC=O)/C(Cl)=N\N < C[C@@H](CC=O)[C@H](Cl)N=N < CC(/C=C\O)/C(Cl)=N\N < CC(CC=O)[C-](Cl)[NH+]=N
0.0, 9.1, 17.8, 20.2, 32.2

---

C#CCCC(=O)OC(C)CBr < C=C1C[C@H]1C(=O)O[C@H](C)CBr < C[C@H](CBr)O[C@]1(O)C=C=CC1 < C[C@H](CBr)O[C@@]1(O)C=C=CC1
0.0, 3.9, 58.1, 58.7

---

C/C=C(\C(=O)SC)C(N)CF < C/C=C(\C(=O)CS)C(N)CF < CC/C(=C(/O)C=S)C(N)CF < C/C=C(/[C@H](N)CF)[C@@]1(O)CS1
0.0, 8.5, 9.2, 14.7